Computed reactant, transition state and product (electronic energies, gas phase; ±3 kJ/mol)

CC(=O)O[C@@H]1CC[C@@H](C#N)C1=O → CC(=O)O.N#CC1CC=CC1=O (loss of acetic acid)

21
reactant, positions in Å
O 0.83 -1.80 -1.89
C 0.06 -1.26 -1.15
C 0.04 0.22 -0.77
C -1.27 0.41 -0.03
C -1.49 -0.93 0.68
C -1.08 -1.97 -0.37
O 1.17 0.37 0.10
C 1.59 1.65 0.28
C 2.79 1.69 1.17
O 1.05 2.59 -0.23
C -2.18 -2.26 -1.29
N -3.06 -2.45 -2.02
H 0.16 0.86 -1.64
H -2.06 0.58 -0.75
H -1.23 1.26 0.65
H -0.82 -1.02 1.54
H -2.51 -1.07 1.02
H -0.70 -2.91 0.04
H 3.05 2.73 1.38
H 3.63 1.20 0.67
H 2.59 1.15 2.09

21
transition state, 220 kJ/mol above the reactant
O 0.66 -1.94 -1.91
C -0.05 -1.26 -1.23
C -0.17 0.25 -1.26
C -1.20 0.67 -0.41
C -1.72 -0.51 0.42
C -1.11 -1.77 -0.23
O 1.54 0.51 -0.48
C 1.58 1.23 0.56
C 2.88 1.34 1.29
O 0.58 1.85 1.03
C -2.12 -2.53 -0.97
N -2.94 -3.08 -1.57
H 0.14 0.76 -2.16
H -1.88 1.44 -0.75
H -0.40 1.39 0.37
H -1.38 -0.44 1.46
H -2.80 -0.55 0.43
H -0.63 -2.45 0.47
H 3.11 2.39 1.45
H 3.68 0.86 0.72
H 2.78 0.87 2.26

21
product, 6 kJ/mol relative to the reactant
O 0.35 -1.08 -2.93
C -0.34 -0.67 -2.04
C -0.78 0.72 -1.80
C -1.56 0.77 -0.72
C -1.78 -0.56 -0.06
C -0.94 -1.54 -0.90
O 1.20 -0.39 1.11
C 1.70 0.69 1.33
C 2.72 0.96 2.40
O 1.38 1.79 0.63
C -1.72 -2.64 -1.45
N -2.37 -3.49 -1.88
H -0.50 1.53 -2.45
H -2.02 1.68 -0.34
H 0.72 1.52 -0.02
H -1.44 -0.54 0.98
H -2.84 -0.81 -0.06
H -0.10 -1.93 -0.33
H 3.16 1.94 2.28
H 3.48 0.19 2.36
H 2.22 0.90 3.36

Changing bonds at start, saddle and product (Å; atoms numbered as listed): C3–O7 1.44, 1.89, 3.69; C4–H15 1.09, 1.33, 2.50; O10–H15 2.78, 1.27, 0.97


C/N=C(\NC)C(O)OC → C/N=C(/C=O)NC.CO (loss of methanol)

21
reactant, positions in Å
C -0.20 2.49 -0.03
N 0.36 1.29 0.56
C -0.30 0.21 0.50
N -1.49 -0.05 -0.15
C -1.70 0.36 -1.53
C 0.30 -0.99 1.21
O -0.73 -1.77 1.73
O 1.01 -1.81 0.31
C 2.30 -1.30 0.00
H 0.29 3.36 0.41
H -1.27 2.57 0.15
H -0.03 2.53 -1.11
H -1.80 -0.99 0.04
H -2.03 1.40 -1.60
H -0.80 0.24 -2.14
H -2.48 -0.27 -1.96
H 0.98 -0.62 1.99
H -0.35 -2.62 1.96
H 2.90 -1.18 0.91
H 2.24 -0.34 -0.50
H 2.77 -2.04 -0.65

21
transition state, 174 kJ/mol above the reactant
C -0.39 2.66 -0.27
N 0.27 1.54 0.37
C -0.35 0.43 0.45
N -1.56 0.06 -0.08
C -1.90 0.34 -1.46
C 0.31 -0.65 1.27
O -0.44 -1.63 1.74
O 1.08 -1.64 0.20
C 2.48 -1.81 0.39
H 0.05 3.58 0.09
H -1.46 2.67 -0.05
H -0.27 2.64 -1.36
H -1.81 -0.87 0.25
H -2.39 1.30 -1.58
H -1.02 0.31 -2.10
H -2.59 -0.43 -1.81
H 1.13 -0.25 1.88
H 0.36 -2.25 0.88
H 2.71 -1.94 1.45
H 2.99 -0.92 0.01
H 2.79 -2.68 -0.17

21
product, 9 kJ/mol relative to the reactant
C 0.02 2.99 0.70
N 0.32 1.81 1.49
C -0.09 0.65 1.12
N -0.77 0.23 0.02
C -0.63 0.81 -1.31
C 0.21 -0.42 2.13
O -0.02 -1.59 1.97
O -0.52 -2.74 -0.62
C 0.77 -2.65 -1.20
H 0.31 3.86 1.28
H -1.04 3.06 0.48
H 0.57 3.01 -0.24
H -0.90 -0.78 -0.01
H -1.16 1.75 -1.40
H 0.42 0.97 -1.57
H -1.06 0.11 -2.02
H 0.66 -0.02 3.05
H -0.42 -2.72 0.33
H 1.27 -1.72 -0.92
H 0.64 -2.66 -2.28
H 1.41 -3.49 -0.91

Changing bonds at start, saddle and product (Å; atoms numbered as listed): C6–O8 1.41, 1.65, 3.68; O7–H18 0.96, 1.33, 2.02; O8–H18 2.28, 1.16, 0.96